Lowest calculated barriers found (electronic energies, gas phase; products apart; closed-shell steps only; from a machine-learned potential)

From CCC(F)(C#N)[SiH](C)C

| product | reaction energy (kcal/mol) | barrier (kcal/mol) | kind |
|---|---|---|---|
| CCC(C#N)[Si](C)(C)F | -60.6 ± 0.6 | 46.9 ± 0.6 |  |
| CCC(F)=C=N[SiH](C)C | 13.3 ± 0.6 | 54.8 ± 0.7 | [1,3] shift of a group |
| C/C=C(\C#N)[SiH](C)C.F | 1.7 ± 0.6 | 57.4 ± 0.6 | loss of hydrogen fluoride |
| C=C.C[SiH](C)C(F)=C=N | 54.9 ± 0.6 | 71.0 ± 0.7 | loss of ethylene |
| CCC(F)[Si](C)(C)C#N | -15.0 ± 0.6 | 71.3 ± 0.6 |  |
| CCC(C#N)=[Si](C)C.F | 19.6 ± 0.6 | 74.0 ± 0.6 | loss of hydrogen fluoride |
| C=[SiH]C.CCC(F)=C=N | 82.3 ± 0.6 | 76.0 ± 0.6 |  |


From N#Cc1ccc(CC=[OH+])cc1

| product | reaction energy (kcal/mol) | barrier (kcal/mol) | kind |
|---|---|---|---|
| N#CC1=CC=C2CC=[O+]C1C2 | 44.4 ± 0.8 | 149.8 ± 0.8 |  |


From C=C/C(=C\SC)CCC

| product | reaction energy (kcal/mol) | barrier (kcal/mol) | kind |
|---|---|---|---|
| [CH2-][S+]1C=C(CCC)C1C | 46.0 ± 0.6 | 57.5 ± 0.7 |  |
| C/C=C1/CCCC1SC | -13.9 ± 0.6 | 71.6 ± 2.1 |  |
| C.C=C=C(C=S)CCC | 27.0 ± 0.6 | 76.0 ± 2.1 | loss of methane |